Loss of acetaldehyde: 6 computed examples (gas phase, electronic energies; products apart; closed-shell steps only; ±0.6 kcal/mol)

reaction energy, barrier in kcal/mol
C=CCC(C)ON=O | C=CCN=O.CC=O | 12 | 50
CC(OCN)SS | CC=O.NCSS | 9 | 55
COP(=O)(OC)OC(C)C[N+](=O)[O-] | C=[N+]([O-])OP(=O)(OC)OC.CC=O | 40 | 76
C/C=C/C(COC)OCC | CC/C=C\COC.CC=O | 8 | 50
CC[C@](C)(C#N)[C@@H](C)O | CC=O.CCC(C)C#N | 14 | 92
C=CC(OCC)([SiH2]N)C(=C)C | C=CC([SiH2]N)=C(C)C.CC=O | -2 | 43